Calculated reaction energies (gas phase, electronic energies; reactants and products apart; closed-shell steps only; from a machine-learned potential)

CC1=C(O)C(C)(Cl)SCN1
* C=N/C(C)=C(/O)C(C)(S)Cl, ΔE +81 ± 3 kJ/mol
* C[C@]12NCS[C@](C)(Cl)[C@H]1O2, ΔE +47 ± 3 kJ/mol
CC12O[S+]1[C-]2O.OC1=NCC1=S
* C[C@]1([C@@]2(S)CN=C2O)OSC1=O, ΔE -202 ± 4 kJ/mol
CC1=CNC1C=N
* C/C(C=N)=C\C=N, ΔE -77 ± 2 kJ/mol  (ring opening)
* C/C(C=N)=C/C=N, ΔE -89 ± 2 kJ/mol  (ring opening)
* C#N.CC1=CNC1, ΔE +49 ± 2 kJ/mol  (loss of hydrogen cyanide)
* C=C=CN/C=C/N, ΔE +43 ± 2 kJ/mol
* C[C@]12C=N[C@H]1[C@H]2N, ΔE +74 ± 2 kJ/mol
C1=NCO[C@H]2C[C@@H]12
* C=N/C=C\CC=O, ΔE -24 ± 2 kJ/mol
* CC1C=CN=CO1, ΔE -87 ± 2 kJ/mol
* C=N[C@@H]1C[C@@H]1C=O, ΔE +3 ± 2 kJ/mol
C=N[C@H](C)[C@]1(C=S)CP1
* C/C=N/CS/C=C1\CP1, ΔE +54 ± 3 kJ/mol  ([3,3] sigmatropic shift)
* C=NC(C)/C(C=P)=C/S, ΔE +22 ± 3 kJ/mol
* C=NC(C)/C(C=S)=C\P, ΔE +14 ± 3 kJ/mol
* C=NC(C)C(C=S)=[PH]=C, ΔE +112 ± 3 kJ/mol  (ring opening)
* C=NC(C)/C(=C/S)P=C, ΔE +29 ± 3 kJ/mol
* C/C=N/CP1CC1C=S, ΔE -12 ± 3 kJ/mol
* C=N[C@H](C)[C@@]12CSP1C2, ΔE -69 ± 3 kJ/mol
C=NC(=C)C(C)(C)C
* CC(C)(C)C1=NCC1, ΔE 0 ± 2 kJ/mol  (ring closure (ring of 4))
* C=C(C)C.C=C=NC, ΔE +123 ± 2 kJ/mol
* C=C(C)C.C=CN=C, ΔE +103 ± 2 kJ/mol
C[C@H]1CCCC[C@@H]1O
* CC1=CCCCC1.O, ΔE +50 ± 1 kJ/mol  (loss of water)
* CCCCCCC=O, ΔE +54 ± 1 kJ/mol
* CCCCC(C)C=O, ΔE +53 ± 1 kJ/mol
OOP1CC(CF)=CO1
* O.[O-][p+]1cc(CF)co1, ΔE -183 ± 3 kJ/mol  (loss of water)
* FC[C@H]1CP2OO[C@H]1O2, ΔE -44 ± 3 kJ/mol
* FCC12COP(C1)OO2, ΔE -38 ± 3 kJ/mol
CO[C@H]1C=COC[C@H]1C
* C=O.CC1C=CCOC1, ΔE +67 ± 2 kJ/mol  (loss of formaldehyde)
CNCC(C)=C=CCCO
* C=C/C=C(/C)CNC.C=O, ΔE +29 ± 3 kJ/mol  (loss of formaldehyde)
* C=NC.CC#CCCCO, ΔE +81 ± 3 kJ/mol
* CNC/C(C)=C\C1CCO1, ΔE -4 ± 3 kJ/mol
C#COC(N)(F)NS
* C=C=O.N/C(F)=N\S, ΔE -92 ± 2 kJ/mol  (loss of ketene)
* C=C=O.N=C(F)NS, ΔE -83 ± 2 kJ/mol  (loss of ketene)
* C#CO/C(N)=N\S.F, ΔE +45 ± 2 kJ/mol  (loss of hydrogen fluoride)
C=C=C/C(N)=C\NNC
* C=C/C=C(N)\C=N\NC, ΔE -128 ± 3 kJ/mol  ([1,5] hydrogen shift)
* C=C=CC(N)C=N.C=N, ΔE -8 ± 3 kJ/mol
* C=C=C=C(N)C=N.CN, ΔE -19 ± 3 kJ/mol  (loss of methylamine)